Lowest calculated barriers found (electronic energies, gas phase; reactants and products apart; closed-shell steps only; ±0.8 kcal/mol)

{"reactant": "COP(=O)(OC)OCC(=O)O.[SiH4]", "reactions_kcal_mol": [{"product": "CO[PH](OC)(O[SiH3])OCC(=O)O", "barrier": 33.4, "reaction_energy": 1.9, "type": "addition"}, {"product": "COP1(OC)(O[SiH3])OCC(O)O1", "barrier": 36.7, "reaction_energy": -15.8}, {"product": "COP(=O)(OC)OCC(=O)O[SiH3].[H][H]", "barrier": 44.9, "reaction_energy": -14.3}, {"product": "CO[PH](=O)OC.O=C(O)CO[SiH3]", "barrier": 50.5, "reaction_energy": 0.5}, {"product": "COP(=O)(OC)OCC(O)(O)[SiH3]", "barrier": 77.2, "reaction_energy": -0.4, "type": "addition"}]}

---

{"reactant": "CN(C)C.COP(=O)(OC)OC", "reactions_kcal_mol": [{"product": "COP(O)(CN(C)C)(OC)OC", "barrier": 74.8, "reaction_energy": 37.2, "type": "addition"}]}

---

{"reactant": "COP(=O)(OC)OC.CP(C)C", "reactions_kcal_mol": [{"product": "CO.COP(=O)(CP(C)C)OC", "barrier": 94.5, "reaction_energy": 17.3}, {"product": "COP(C)(OC)(OC)OP(C)C", "barrier": 107.6, "reaction_energy": 20.2}]}

---

{"reactant": "C=CO.COP(=O)(OC)OCCCl", "reactions_kcal_mol": [{"product": "C=COP(O)(OC)(OC)OCCCl", "barrier": 28.7, "reaction_energy": 9.6, "type": "addition"}, {"product": "COP(O)(CC=O)(OC)OCCCl", "barrier": 34.3, "reaction_energy": 18.9, "type": "addition"}, {"product": "C=COP(=O)(OC)OC.OCCCl", "barrier": 47.4, "reaction_energy": 2.0}, {"product": "COP(=O)(OCCCl)OCC[CH-][OH2+]", "barrier": 99.6, "reaction_energy": 50.1, "type": "addition"}]}

---

{"reactant": "COP(=O)(OC)OCC=O.O", "reactions_kcal_mol": [{"product": "COP(O)(O)(OC)OCC=O", "barrier": 30.1, "reaction_energy": 8.8, "type": "addition"}, {"product": "CO.COP(=O)(O)OCC=O", "barrier": 48.5, "reaction_energy": 0.2}]}